Loss of ethylene: 10 computed examples (electronic energies, gas phase; products apart; closed-shell steps only; from a machine-learned potential, ±0.6 kcal/mol)

(reaction energy, barrier; kcal/mol)
CCOP(=O)(O)O → C=C.O=P(O)(O)O: 17.5, 46.2
C=C1CC(=O)CN1CC → C=C.CC1=NCC(=O)C1: 15.1, 55.4
CCOC#CC(F)=C=C(C)Cl → C=C.CC(Cl)=C=C(F)C#CO: 20.0, 60.2
CCC(=C=N)CC → C=C.CCC#CN: 38.5, 63.1
C=C(CO)N(C=S)CC → C=C.C=C(CO)/N=C\S: 33.2, 67.3
CCC(C)C(=O)SCS → C/C=C(/O)SCS.C=C: 47.1, 67.6
C=C(NC)C(C)(C)OCC → C=C.C=C(NC)C(C)(C)O: 18.7, 71.4
CC[C@@H](N)[C@@H](C)P → C=C.CC(P)[CH-][NH3+]: 88.1, 88.4
C=CC(C)(P)C(C)C → C=C.CC(=P)C(C)C: 21.4, 93.9
C=C[C@@](N)(CC)[C@@H](N)CC → C=C.CCC(=N)C(N)CC: 17.1, 100.0